Computed reactions, easiest found (gas phase, no zero-point energy; reactants and products apart; closed-shell steps only; machine-learned potential)

Start: C=COC.CC(Cl)C(C)(C)C
- CO[C@H](Cl)C[C@@H](C)C(C)(C)C: barrier 247 ± 3 kJ/mol, ΔE = -90 ± 3 kJ/mol
- CO[C@H](C)[C@](C)(Cl)C(C)(C)C: barrier 381 ± 3 kJ/mol, ΔE = -68 ± 3 kJ/mol  (addition)
- C=CCC(Cl)C(C)(C)C.CO: barrier 405 ± 3 kJ/mol, ΔE = -9 ± 3 kJ/mol
- COCCCC(C)(C)C(C)Cl: barrier 434 ± 4 kJ/mol, ΔE = -70 ± 3 kJ/mol  (addition)

* * *

Start: CSC(C)Cl.O=COO
- CC(Cl)S(C)=O.O=CO: barrier 48 ± 3 kJ/mol, ΔE = -199 ± 3 kJ/mol

* * *

Start: CC(C)Cl.F
- CC(C)F.Cl: barrier 203 ± 2 kJ/mol, ΔE = 18 ± 1 kJ/mol
- CCCl.CF: barrier 446 ± 2 kJ/mol, ΔE = 69 ± 1 kJ/mol
- CC(C)(F)Cl.[H][H]: barrier 447 ± 2 kJ/mol, ΔE = 80 ± 1 kJ/mol
- CC(Cl)CF.[H][H]: barrier 453 ± 2 kJ/mol, ΔE = 106 ± 1 kJ/mol

* * *

Start: CB1C=C(O)C1.NCNSCCl
- C=C(O)CB(C)C(Cl)SNCN: barrier 152 ± 4 kJ/mol, ΔE = -101 ± 4 kJ/mol